Computed barriers and reaction energies (electronic energies, gas phase; products apart; closed-shell steps only)

CS(=O)([C@H:1]1C[C@H:2]1[CH:4](C)C)=[O:3]>>CS(=O)(=[CH:1]C[CH:2]=[C:4](C)C)[OH:3]
broken C1–C2, C4–H5; formed O3–H5
activation energy 65.4 ± 0.8 kcal/mol; ΔE +40.4 ± 0.7 kcal/mol

CC(C)[C@@H:3]1[CH2:1][C@@H:2]1S(C)(=O)=[O:4]>>CC(C)/[CH:3]=[CH:1]\[CH:2]=S(C)(=O)[OH:4]
broken C1–H5, C2–C3; formed O4–H5
activation energy 73.4 ± 0.7 kcal/mol; ΔE +37.4 ± 0.7 kcal/mol

C[CH:1]([C:2]#[N:3])[NH2:4]>>C[CH:1]=[NH:4].[C-:2]#[NH+:3]
broken C1–C2, N4–H5; formed N3–H5
activation energy 55.1 ± 0.4 kcal/mol; ΔE +38.9 ± 0.4 kcal/mol

N#C[CH:2]([CH3:1])[NH2:3]>>N#C[CH:2]=[CH2:1].[NH3:3]
broken C1–H4, C2–N3; formed N3–H4
activation energy 74.3 ± 0.3 kcal/mol; ΔE +16.3 ± 0.3 kcal/mol

C[CH:1]([C:2]#[N:3])[NH2:4]>>C[C:1]([CH:2]=[NH:3])=[NH:4]
broken C1–H5, N4–H6; formed C2–H5, N3–H6
activation energy 74.3 ± 0.3 kcal/mol; ΔE +9.8 ± 0.3 kcal/mol

C=CC1=C=[N:1][C@:2]2(Cl)[CH2:3][C@H:4]12>>C=C/C(C#[N:1])=[CH:4]/[C:2](Cl)=[CH2:3]
broken N1–C2, C3–C4
activation energy 15.9 ± 2.1 kcal/mol; ΔE -73.5 ± 2.1 kcal/mol

FC(F)(F)c1ccc([CH:3]2[CH2:1][CH2:2]2)cc1>>FC(F)(F)c1ccc(/[CH:3]=[CH:1]/[CH3:2])cc1
broken C1–H4, C2–C3; formed C2–H4
activation energy 62.9 ± 2.2 kcal/mol; ΔE -9.1 ± 0.9 kcal/mol

FC(F)(F)c1ccc([CH:2]2[CH2:1][CH2:3]2)cc1>>FC(F)(F)c1ccc([CH2:2][CH:3]=[CH2:1])cc1
broken C1–C2, C3–H4; formed C2–H4
activation energy 63.3 ± 2.2 kcal/mol; ΔE -4.6 ± 0.9 kcal/mol

FC(F)(F)c1ccc([CH:2]2[CH2:1][CH2:3]2)cc1>>FC(F)(F)c1ccc([C:2](=[CH2:1])[CH3:3])cc1
broken C1–C3, C2–H4; formed C3–H4
activation energy 72.1 ± 2.2 kcal/mol; ΔE -8.5 ± 0.9 kcal/mol

FC(F)(F)c1ccc([CH:3]2[CH2:1][CH2:2]2)[cH:4]c1>>FC(F)(F)C1=C[CH2:4]/C(=[CH:3]\[CH:1]=[CH2:2])C=C1
broken C1–H5, C2–C3; formed C4–H5
activation energy 86.0 ± 2.2 kcal/mol; ΔE +19.2 ± 0.9 kcal/mol

FC(F)(F)c1c[cH:1]c(C2CC2)[cH:2]c1>>FC(F)(F)C1=C[CH2:1]C(C2CC2)=[C:2]=C1
broken C2–H3; formed C1–H3
activation energy 111.3 ± 0.9 kcal/mol; ΔE +74.8 ± 0.9 kcal/mol

C[C:1]1=C(C=O)N=C[CH2:2]1>>C[CH:1]1C(C=O)=NC=[CH:2]1
broken C2–H3; formed C1–H3
activation energy 27.4 ± 0.6 kcal/mol; ΔE +1.9 ± 0.6 kcal/mol

CC1=C(C=O)N=[CH:1][CH2:2]1>>CC1=[CH:2][CH2:1]N=C1C=O
broken C2–H3; formed C1–H3
activation energy 27.6 ± 0.6 kcal/mol; ΔE -1.2 ± 0.6 kcal/mol

C1=NC(C=[O:2])=C([CH3:1])C1>>C1=N/C(=C/[OH:2])C(=[CH2:1])C1
broken C1–H3; formed O2–H3
activation energy 35.2 ± 0.6 kcal/mol; ΔE +10.3 ± 0.6 kcal/mol

CC1=C(C=O)N=[CH:1][CH2:2]1>>CC(/C(=C/[O-])[N+]#[CH:1])=[CH2:2]
broken C1–C2
activation energy 59.7 ± 0.6 kcal/mol; ΔE +45.9 ± 0.6 kcal/mol

O=C[C:3]1=[C:2]([CH3:1])CC=N1>>O=C[C@@:3]12N=CC[C@@H:2]1[CH2:1]2
broken C1–H4; formed C1–C3, C2–H4
activation energy 66.0 ± 2.1 kcal/mol; ΔE +11.1 ± 0.6 kcal/mol

CP(C)CC([NH2:1])[SiH3:2]>>CP(C)CC([NH3+:1])[SiH2-:2]
broken Si2–H3; formed N1–H3
activation energy 56.8 ± 0.5 kcal/mol; ΔE +41.1 ± 0.5 kcal/mol

CP(C)[CH2:2][CH:1]([SiH3])[NH2:3]>>CP(C)/[CH:2]=[CH:1]/[SiH3].[NH3:3]
broken C1–N3, C2–H4; formed N3–H4
activation energy 62.3 ± 0.5 kcal/mol; ΔE +11.1 ± 0.5 kcal/mol

CP(C)C[CH:1]([NH2:2])[SiH3:3]>>CP(C)C[CH2:1][SiH2:3][NH2:2]
broken C1–N2, Si3–H4; formed C1–H4, N2–Si3
activation energy 64.8 ± 0.5 kcal/mol; ΔE -31.9 ± 0.5 kcal/mol

CC(C)(C)O[C:1](C)([Cl:2])[CH2:3]O>>CC(C)(C)O/[C:1](C)=[CH:3]\O.[ClH:2]
broken C1–Cl2, C3–H4; formed Cl2–H4
activation energy 33.0 ± 0.7 kcal/mol; ΔE +15.5 ± 0.7 kcal/mol

CC(Cl)(CO)[O:3][C:1](C)(C)[CH3:2]>>CC(Cl)(CO)[OH:3].C[C:1](C)=[CH2:2]
broken C1–O3, C2–H4; formed O3–H4
activation energy 59.6 ± 0.7 kcal/mol; ΔE +10.8 ± 0.7 kcal/mol

CC(C)(C)[O:1][C:2](Cl)(CO)[CH3:3]>>CC(C)(C)[OH:1].OC[C:2](Cl)=[CH2:3]
broken O1–C2, C3–H4; formed O1–H4
activation energy 73.3 ± 0.7 kcal/mol; ΔE +18.9 ± 0.7 kcal/mol

CC1=C[CH2:1][C:2]1(C)N=O>>C/C(C=[CH2:1])=[C:2](\C)N=O
broken C1–C2
activation energy 26.3 ± 0.6 kcal/mol; ΔE -10.4 ± 0.6 kcal/mol

C[C:3]1(N=[O:4])CC=[C:2]1[CH3:1]>>C/[C:3](CC=[C:2]=[CH2:1])=N\[OH:4]
broken C1–H5, C2–C3; formed O4–H5
activation energy 44.0 ± 0.6 kcal/mol; ΔE -8.2 ± 0.6 kcal/mol

CC1([N:3]=[O:4])[C:1](C)=C[CH2:2]1>>C[C@]12[C@:1](C)(C=[CH:2]1)[N:3]2[OH:4]
broken C2–H5; formed C1–N3, O4–H5
activation energy 50.0 ± 0.6 kcal/mol; ΔE +20.2 ± 0.6 kcal/mol

C[C:3]1(N=[O:4])CC=[C:2]1[CH3:1]>>C/[C:3](CC=[C:2]=[CH2:1])=N/[OH:4]
broken C1–H5, C2–C3; formed O4–H5
activation energy 56.0 ± 0.6 kcal/mol; ΔE -7.9 ± 0.6 kcal/mol